[R]COP(=O)(O)O ([1,3] hydrogen shift): calculated barriers for 16 substituents R (gas phase, electronic energies; lowest routes found; from a machine-learned potential, ±0.6 kcal/mol)

R = formyl: O=CCOP(=O)(O)O → O=CC[OH+]P(=O)([O-])O

| R | barrier relative to R = H (kcal/mol) | reaction energy (kcal/mol) |
|---|---|---|
| fluoro | 2.2 | 32.3 |
| benzyl | -0.7 | 30.0 |
| H | 0.0 | 29.9 |
| bromo | 4.5 | 31.9 |
| trifluoromethyl | 0.9 | 31.5 |
| dihydroxyboryl | 4.7 | 25.2 |
| dimethylphosphino | 0.5 | 28.5 |
| cyclobutyl | 0.3 | 28.8 |
| ethyl | -0.6 | 30.0 |
| methylthio | 3.0 | 26.1 |
| hydroxymethyl | 3.0 | 30.5 |
| formyl | 2.9 | 30.4 |
| chloro | 1.9 | 31.7 |
| dimethylamino | 2.3 | 29.9 |
| difluoromethyl | 1.1 | 28.8 |
| methyl | -0.5 | 28.9 |
(R = H: 43.1 kcal/mol)